[R]CC(=N)OCC#C: computed barriers against R (gas phase, electronic energies; products apart; closed-shell steps only; lowest routes found; ±3 kJ/mol)

R = trifluoromethyl: C#CCOC(=N)CC(F)(F)F → C#CCO.N#CCC(F)(F)F

R,barrier / kJ/mol,reaction energy / kJ/mol
4-pyridyl,272,55
chloromethyl,271,52
vinyl,272,50
4-chlorophenyl,272,55
hydroxymethyl,257,46
trifluoromethyl,275,57
H,263,44